Hydrogen transfer between molecules, calculated (gas phase, no zero-point energy; relative to separate molecules; products in contact; from a machine-learned potential)

barrier, reaction energy in eV
O=CS.[CH2-][S+](C)C>>C[S+](C)C.O=C[S-]  -0.21 ± 0.02  -1.32 ± 0.02
C/N=C(\C)OC.OC(S)C#CS>>C/[NH+]=C(\C)OC.OC(S)C#C[S-]  -0.21 ± 0.04  -0.40 ± 0.04
C=C(N)C1NO1.S=C1CC=NO1>>CC(=[NH2+])C1NO1.[S-]c1ccno1  0.64 ± 0.04  -0.43 ± 0.04
FC1=C(Cl)CN1.NSC1=CC1>>FC1=C(Cl)C[N-]1.N[S+]=C1CC1  1.53 ± 0.09  0.96 ± 0.09
CSC(Br)CBr.O=[S+]N(C#CCl)S[O-]>>C/[S+]=C(\Br)CBr.[O-]SN(C#CCl)SO  1.66 ± 0.10  0.99 ± 0.10
CC(=S)CN.FC1=CN=CC1>>C=C([S-])CN.FC1C=[N+]=CC1  1.83 ± 0.09  1.46 ± 0.09